Ring closure (ring of 5), calculated reaction energy (gas phase, electronic energies; closed-shell steps only; machine-learned potential)

reaction energy in kJ/mol
NCC(CS)CC=S>>[S-][C@@H]1C[C@H](CS)C[NH2+]1  23 ± 2
C=[O+]Cc1ccc(Cl)cc1>>ClC1=CC2COCC2=C[CH+]1  32 ± 3
C=C(C)N(C#CN)CC>>CC[N+]1=C(C)CC(N)=[C-]1  9 ± 3
C=C=C(OC=C)/C(=N/C)SC>>C=C1CC=[O+][C-]1/C(=N/C)SC  8 ± 9
C/C(=C\Cl)C1=NC1N>>CC1=C2[N-][C@@H]2[NH2+][C@@H]1Cl  269 ± 2